Isomers, calculated energies in eV (electronic energies, gas phase; best shapes found; machine-learned potential)

| isomer | energy |
|---|---|
| C=C1C=CC(Cl)=C1C | 0.00 |
| C=C1CC=C(Cl)C1=C | 0.20 ± 0.02 |
| ClC1=CCC2=C1CC2 | 1.26 ± 0.02 |

| isomer | energy |
|---|---|
| CCC(=O)CCO | 0.00 |
| OC1CCOCC1 | 0.27 ± 0.01 |
| C[C@H]1OCC[C@@H]1O | 0.33 ± 0.01 |
| C=CC(O)CCO | 0.86 ± 0.01 |
| OC/C=C/CCO | 0.89 ± 0.01 |

| isomer | energy |
|---|---|
| C[C@H]1OCC[C@@H]1SC#N | 0.00 |
| OCC/C=C/CN=C=S | 0.45 ± 0.03 |
| C=CC(CCO)SC#N | 0.54 ± 0.03 |
| OCC[C@H]1C[C@H]1N=C=S | 0.70 ± 0.03 |

| isomer | energy |
|---|---|
| C[Si](C)(C)/C=C/C(O)C1CC1 | 0.00 |
| C[Si](C)(C)C(O)/C=C/C1CC1 | 0.08 ± 0.03 |
| C[Si](C)(C)[C@H]1C[C@@]1(O)C1CC1 | 0.21 ± 0.03 |

| isomer | energy |
|---|---|
| O[C@H]1C=C[C@@H](C(F)(F)F)C1 | 0.00 |
| O[C@H]1C=CC(F)(F)C[C@H]1F | 0.27 ± 0.03 |
| C=CC(O)/C=C\C(F)(F)F | 1.09 ± 0.03 |
| O[C@H]1[C@H]2C[C@@H](C(F)(F)F)[C@@H]12 | 1.41 ± 0.03 |

| isomer | energy |
|---|---|
| N=C1[C@H]2CN[C@H](C2)N1CO | 0.00 |
| N=C(NCO)C1CC=NC1 | 0.05 ± 0.03 |
| N/C(=N/CO)C1CC=NC1 | 0.33 ± 0.03 |